Calculated reactions, lowest barriers found (electronic energies, gas phase; products apart; closed-shell steps only)

Reactions of O=CC/C=C/Br
- BrC1C=CCO1: activation energy 2.75 ± 0.09 eV; ΔE -0.21 ± 0.02 eV
- C=CC(Br)C=O: activation energy 2.83 ± 0.02 eV; ΔE -0.02 ± 0.02 eV
- O/C=C/C=C/Br: activation energy 2.84 ± 0.02 eV; ΔE 0.12 ± 0.02 eV
- Br.C#CCC=O: activation energy 3.25 ± 0.02 eV; ΔE 1.34 ± 0.02 eV